Computed reactions, easiest found (electronic energies, gas phase; products apart; from a machine-learned potential)

**N[C@H]1C[C@H](F)[C@H]1/C=C/Cl**

| product | reaction energy (kcal/mol) | barrier (kcal/mol) |
|---|---|---|
| N=CCC(F)/C=C/CCl | -5.2 ± 0.6 | 45.9 ± 0.6 |
| F.N[C@H]1C=C[C@H]1/C=C/Cl | +19.9 ± 0.6 | 69.5 ± 0.6 |
| F[C@H]1C[C@@H]2N[C@@H](CCl)[C@H]12 | +10.2 ± 0.6 | 73.5 ± 0.6 |

**C/C=C(\O)N(C)C(C)N**

| product | reaction energy (kcal/mol) | barrier (kcal/mol) |
|---|---|---|
| CC/C(O)=N/C.CC=N | +4.8 ± 0.6 | 40.3 ± 0.7 |
| CC/C(O)=N\C.CC=N | +3.9 ± 0.6 | 42.1 ± 0.7 |
| CCC(=O)N(C)C(C)N | -24.5 ± 0.6 | 47.4 ± 0.6 |
| CC(N)/N=C(\O)C(C)C | -22.8 ± 0.6 | 82.0 ± 2.1 |

**C/C(Cl)=N\C(=O)C1CO1**

| product | reaction energy (kcal/mol) | barrier (kcal/mol) |
|---|---|---|
| C=C(Cl)/N=C(\O)C1CO1 | +11.5 ± 0.6 | 34.5 ± 0.6 |
| C/C(Cl)=N\C(=O)CC=O | -22.7 ± 0.6 | 64.3 ± 2.1 |
| CC(Cl)(CC=O)N=C=O | -30.3 ± 0.6 | 69.2 ± 2.1 |

**C=C=C1C(=O)[C@H]2O[C@]1(N)[C@@H]2F**

| product | reaction energy (kcal/mol) | barrier (kcal/mol) |
|---|---|---|
| C=C=C(C(=O)C=O)/C(N)=C/F | -7.0 ± 0.8 | 22.5 ± 0.8 |
| C=C=C(C(N)=O)C(=O)/C=C/F | -34.5 ± 0.8 | 44.2 ± 0.9 |
| CC#CC(=O)[C@H]1OC(=N)[C@@H]1F | -2.1 ± 0.8 | 46.2 ± 0.8 |
| C#CC1=C(N)[C@H](F)[C@H](O)C1=O | -30.6 ± 0.8 | 46.9 ± 0.8 |
| C#CC1=C(O)[C@H]2O[C@]1(N)[C@@H]2F | +15.3 ± 0.8 | 48.9 ± 0.8 |
| N[C@]12O[C@H](c3occc31)[C@H]2F | -2.9 ± 0.8 | 68.1 ± 0.8 |